Computed barriers for different R in [R]C(C(=O)O)C(=O)O ([1,3] hydrogen shift) (gas phase, no zero-point energy; closed-shell steps only; lowest routes found; from a machine-learned potential, ±0.5 kcal/mol)

R = isopropyl: CC(C)C(C(=O)O)C(=O)O → CC(C)C(C(=O)O)=C(O)O

barrier, kcal/mol
O=C(O)C(C(=O)O)C(=O)O → O=C(O)C(C(=O)O)=C(O)O: 57
C#CC(C(=O)O)C(=O)O → C#CC(C(=O)O)=C(O)O: 59
CC#CC(C(=O)O)C(=O)O → CC#CC(C(=O)O)=C(O)O: 61
C=CC(C(=O)O)C(=O)O → C=CC(C(=O)O)=C(O)O: 62
O=C(O)C(C(=O)O)C(F)F → O=C(O)C(=C(O)O)C(F)F: 62
O=C(O)C(CF)C(=O)O → O=C(O)C(CF)=C(O)O: 64
O=C(O)C(CCl)C(=O)O → O=C(O)C(CCl)=C(O)O: 65
C=C(C)C(C(=O)O)C(=O)O → C=C(C)C(C(=O)O)=C(O)O: 65
CC(C)(C)C(C(=O)O)C(=O)O → CC(C)(C)C(C(=O)O)=C(O)O: 66
C#CCC(C(=O)O)C(=O)O → C#CCC(C(=O)O)=C(O)O: 66
COC(C(=O)O)C(=O)O → COC(C(=O)O)=C(O)O: 67
O=C(O)C(CO)C(=O)O → O=C(O)C(CO)=C(O)O: 67
O=C(O)CC(C(=O)O)C(=O)O → O=C(O)CC(C(=O)O)=C(O)O: 67
O=C(O)C(O)C(=O)O → O=C(O)C(O)=C(O)O: 67
CC(C)C(C(=O)O)C(=O)O → CC(C)C(C(=O)O)=C(O)O: 67
O=C(O)C(C(=O)O)C1CC1 → O=C(O)C(=C(O)O)C1CC1: 68
NCC(C(=O)O)C(=O)O → NCC(C(=O)O)=C(O)O: 68